Calculated barriers (gas phase, electronic energies; relative to separate molecules; closed-shell steps only; from a machine-learned potential)

# CO/C=C\C=C\CC(=O)O
* CC(/C=C\C=O)CC(=O)O, activation energy 240 ± 2 kJ/mol

---

# CC#C/C=C(/C)[N+](=O)[O-]
* CC1=C=CC(C)=[N+]([O-])O1, activation energy 145 ± 3 kJ/mol
* CC#C/C=C(/C)ON=O, activation energy 225 ± 3 kJ/mol
* C=C=CC#CC.O=NO, activation energy 248 ± 3 kJ/mol

---

# Br.C=C(C)CCO
* CC(C)(Br)CCO, activation energy 100 ± 2 kJ/mol
* CC(CBr)CCO, activation energy 153 ± 2 kJ/mol
* C=C(C)CCBr.O, activation energy 199 ± 2 kJ/mol
* C=C(C)Br.CCO, activation energy 330 ± 2 kJ/mol

---

# C=C/C=C\CO.CO
* C/C=C\C(CO)OC, activation energy 217 ± 2 kJ/mol
* CC(/C=C\CO)CO, activation energy 225 ± 8 kJ/mol
* C=CC(CCO)OC, activation energy 228 ± 1 kJ/mol
* COC(C)/C=C\CO, activation energy 234 ± 1 kJ/mol

---

# C=C/C=C\F.C=P
* FC1C=CCPC1, activation energy 41 ± 2 kJ/mol
* FC1C=CCCP1, activation energy 46 ± 2 kJ/mol
* CPCC=C=CF, activation energy 101 ± 2 kJ/mol
* C=C=CC(F)PC, activation energy 117 ± 2 kJ/mol
* C=PC(C)/C=C\F, activation energy 146 ± 2 kJ/mol

---

# C/C=C/CO.O=COO
* C[C@@H]1O[C@H]1CO.O=CO, activation energy 70 ± 2 kJ/mol
* C/C=C/COC=O.OO, activation energy 161 ± 2 kJ/mol
* CC(CCO)OOC=O, activation energy 177 ± 2 kJ/mol
* C[C@@H](C=O)[C@@H](CO)OO, activation energy 221 ± 2 kJ/mol